Calculated relative energies of isomers, kJ/mol (gas phase, electronic energies; best shapes found)

| isomer | energy |
|---|---|
| O=CCC(O)c1ccc(C(F)(F)F)cc1 | 0 |
| O[C@@H]1C[C@H]2O[C@H]3C=C1[C@@H]2C=C3C(F)(F)F | 203 ± 5 |
| O=C1C[C@@H](O)C2=C[C@@H]1C(C(F)(F)F)=CC2 | 271 ± 4 |

| isomer | energy |
|---|---|
| CC(=N)C=C=CCl | 0 |
| CC(=N)C#CCCl | 7 ± 2 |
| C=C(N)C#CCCl | 21 ± 2 |
| CC(N)=C=C=CCl | 42 ± 2 |
| CC([NH3+])=C=C=[C-]Cl | 290 ± 2 |

| isomer | energy |
|---|---|
| CC(C)=C1CC(=S)CC1C | 0 |
| C=CC1CC(=S)CC1(C)C | 10 ± 3 |
| C=CC(CC(=C)S)=C(C)C | 87 ± 3 |
| C=C[C@@]1(C(=C)C)C[C@@]1(C)S | 129 ± 3 |

| isomer | energy |
|---|---|
| C/C(Br)=C/C=O | 0 |
| C/C(Br)=C\C=O | 3 ± 2 |
| CC1=CC(Br)O1 | 94 ± 2 |
| CC1(Br)C=CO1 | 105 ± 2 |

| isomer | energy |
|---|---|
| CON(C)C1(Br)OC(=P)C1=N | 0 |
| CON(C)C1(Br)N=C1C(=O)P | 53 ± 3 |
| CON(C)C1(Br)N=C1C(O)=P | 58 ± 3 |

| isomer | energy |
|---|---|
| CC(C)C1COC=C(S)C1=O | 0 |
| CC(C)C1COCC(=S)C1=O | 52 ± 3 |
| CC(C)C1=C(O)C(S)=COC1 | 54 ± 3 |
| CC(C)C(=C=O)CO/C=C/S | 140 ± 3 |